Addition, calculated (electronic energies, gas phase; relative to separate molecules; closed-shell steps only; from a machine-learned potential)

barrier, reaction energy in kJ/mol
C=C/C=C\CC=C.O | C=CCC(O)CC=C | 244 ± 1 | -46 ± 1
C=C/C=C/c1cccs1.O=CO | C=CC/C=C1/SC=CC1C(=O)O | 212 ± 4 | 2 ± 4
C=C/C=C\C(N)=O.S | C=C/C=C\C(N)(O)S | 139 ± 2 | 36 ± 2
C=C/C=C/Cl.CN | CNC(C)/C=C/Cl | 226 ± 2 | -72 ± 2
C/C=C\S.c1ccoc1 | C[C@H](C=S)[C@H]1C=COC1 | 122 ± 3 | -24 ± 3
Br.C=C/C=C/c1ccc(N)cc1 | C=C/C=C/C1=CCC(N)(Br)C=C1 | 102 ± 4 | 54 ± 4
C#N.C/C=C/S(C)(=O)=O | [C-]#[N+]C(CC)S(C)(=O)=O | 321 ± 3 | -18 ± 3
C=CC/C=C/C.Oc1ccccc1 | C=CC[C@H](C=C)[C@]1(O)C=CC=CC1 | 252 ± 2 | 63 ± 2
C=C/C=C/C1CC1.Nc1ccccc1 | C(=C\CC1CC1)/CNc1ccccc1 | 285 ± 4 | -53 ± 4
C/C=C\C(F)(F)F.Cl | CCC(Cl)C(F)(F)F | 207 ± 2 | -78 ± 2
C=C/C=C/NC(C)=O.C=CO | C=CC(CC=O)CNC(C)=O | 155 ± 3 | -106 ± 3
C=C(C)S.O=[N+]([O-])O | CC(C)(S)O[N+](=O)[O-] | 85 ± 2 | -68 ± 2
C=C(C)F.P | CC(C)(F)P | 198 ± 8 | -98 ± 2
C=C/C=C\Br.C=C/C=C\OC | C=C=C[C@H](OC)[C@@H](C=C)CBr | 223 ± 3 | -25 ± 3
BO.C=C(C)S(C)=O | BOC[C-](C)[S+](C)O | 122 ± 2 | 57 ± 2